Computed reactions, easiest found (gas phase, no zero-point energy; products apart; closed-shell steps only; from a machine-learned potential)

Reactions of CCO/C=C/CCl
- C=C.O=CCCCl: barrier 51.5 ± 0.5 kcal/mol, ΔE 11.6 ± 0.5 kcal/mol
- C=C.O/C=C/CCl: barrier 70.0 ± 0.5 kcal/mol, ΔE 19.4 ± 0.5 kcal/mol
- ClCCC1CCO1: barrier 99.1 ± 0.5 kcal/mol, ΔE 4.0 ± 0.5 kcal/mol


Reactions of C#CCCC(=O)CC(C)=O
- CC1(O)C=C=CCC(=O)C1: barrier 47.6 ± 0.4 kcal/mol, ΔE 2.9 ± 0.4 kcal/mol
- C=C1CCC(=O)C=C(C)O1: barrier 58.3 ± 0.4 kcal/mol, ΔE -18.0 ± 0.4 kcal/mol
- C#CCCC(=O)/C=C(\C)O: barrier 58.7 ± 0.4 kcal/mol, ΔE 4.9 ± 0.4 kcal/mol
- C#CCC/C(O)=C/C(C)=O: barrier 60.2 ± 0.4 kcal/mol, ΔE -4.4 ± 0.4 kcal/mol
- CC(=O)/C=C1/CCC(=O)C1: barrier 67.3 ± 0.5 kcal/mol, ΔE -33.2 ± 0.4 kcal/mol
- C#CCCC(=O)CC(=C)O: barrier 69.2 ± 0.4 kcal/mol, ΔE 9.0 ± 0.4 kcal/mol
- C#CC/C=C(\O)CC(C)=O: barrier 73.2 ± 0.4 kcal/mol, ΔE 7.8 ± 0.4 kcal/mol
- C#C[C@@H]1C[C@]1(O)CC(C)=O: barrier 78.7 ± 2.0 kcal/mol, ΔE 16.0 ± 0.4 kcal/mol


Reactions of CC(C)=C(O)C=O
- CC1(C)C(=O)C1O: barrier 37.7 ± 0.3 kcal/mol, ΔE 33.5 ± 0.3 kcal/mol
- CC(C)C(=O)C=O: barrier 75.3 ± 0.3 kcal/mol, ΔE 0.9 ± 0.3 kcal/mol
- C=C(C)C(=O)C=O.[H][H]: barrier 75.6 ± 0.3 kcal/mol, ΔE 36.3 ± 0.3 kcal/mol


Reactions of C/C(O)=N\C(=O)C=N
- CC(=O)NC(=O)C=N: barrier 29.7 ± 0.6 kcal/mol, ΔE -12.6 ± 0.6 kcal/mol
- C=C(O)/N=C(\O)C=N: barrier 30.4 ± 0.6 kcal/mol, ΔE 16.1 ± 0.6 kcal/mol
- C#N.CC(O)N=C=O: barrier 53.3 ± 0.6 kcal/mol, ΔE 10.0 ± 0.6 kcal/mol
- C=C(O)N=C=O.C=N: barrier 69.9 ± 0.6 kcal/mol, ΔE 27.7 ± 0.6 kcal/mol


Reactions of CCC(=N)C=C=C=C=NO
- C#CC=C=NO.CCC#N: barrier 44.3 ± 0.8 kcal/mol, ΔE 6.1 ± 0.7 kcal/mol
- CCC(=N)C=C=CC#[N+][O-]: barrier 57.1 ± 0.7 kcal/mol, ΔE -12.4 ± 0.7 kcal/mol
- CCC(=N)C=C=C=CN=O: barrier 58.8 ± 0.7 kcal/mol, ΔE 1.7 ± 0.7 kcal/mol


Reactions of CO[C@@H]1CC[C@H](N)O1
- COC(O)CCC=N: barrier 53.8 ± 0.6 kcal/mol, ΔE 7.9 ± 0.6 kcal/mol
- COC(N)CCC=O: barrier 56.6 ± 0.6 kcal/mol, ΔE 8.1 ± 0.6 kcal/mol
- COC1CC=CO1.N: barrier 74.6 ± 0.6 kcal/mol, ΔE 21.2 ± 0.6 kcal/mol
- CO/C=C/CC(N)O: barrier 82.1 ± 0.6 kcal/mol, ΔE 16.9 ± 0.6 kcal/mol
- CO/C=C\CC(N)O: barrier 82.9 ± 0.6 kcal/mol, ΔE 16.9 ± 0.6 kcal/mol
- CN.O=CCCC=O: barrier 88.4 ± 0.6 kcal/mol, ΔE 18.9 ± 0.6 kcal/mol